Calculated barriers (electronic energies, gas phase; closed-shell steps only)

product, barrier (kcal/mol)

From C=CCc1ccc(C(N)=O)cc1
NC(=O)[C@@]12C=C[C@]3(C=C1)C[C@H]3C2	71.0 ± 0.8
C=CCc1ccccc1.N=C=O	80.2 ± 0.9  (loss of isocyanic acid)
C=C/C=C1\C=CC(C(N)=O)=CC1	89.1 ± 0.8  ([1,3] hydrogen shift)
From C#CCc1cccc(C#C)c1
C#CC1=C[C@]23C=C[C@@H]1C=C2C3	64.5 ± 0.5
C#CC1=CC2=CC=CC2C=C1	67.7 ± 0.4
C#C/C=C1/C=CC=C(C#C)C1	94.4 ± 0.4  (hydrogen shift)
C#CC1=C[C@@H]2[C@H]3[C@@H]2[C@@]24C[C@@]32[C@H]14	117.8 ± 2.1
From [N-]=[N+]=Cc1ccc(S)cc1
SC1=CC2N=NC=C2C=C1	36.4 ± 0.7  (ring closure (ring of 5))
From CCCC(=O)/N=C\C1CO1
CCCC1=NCC(=O)CO1	62.6 ± 0.7
CCCC(=O)N/C=C\C=O	69.5 ± 2.1
CCCC(=O)N=C=CCO	71.1 ± 0.7
From C[SiH2]C(C)C1=C(C)N(C)OC1
C/N=C(/C)[C@H](C=O)[C@@H](C)[SiH2]C	49.1 ± 2.1
C.C=C1/C(=C\[SiH2]C)CON1C	77.6 ± 2.1  (loss of methane)
From CCN1CCC=C1C
C=C.CC1=NCCC1	57.1 ± 0.6  (loss of ethylene)
C=C.CC1=CCCN1	73.3 ± 0.6  (loss of ethylene)
[CH2-]C1=CCC[NH+]1CC	74.0 ± 0.6  ([1,3] hydrogen shift)
CC#CCCNCC	110.1 ± 0.6